Computed reactant, transition state and product (gas phase, no zero-point energy; from a machine-learned potential, ±0.6 kcal/mol)

C[C@H]1CNC[C@](C)(N)C1 → C=C1CNCC(C)C1.N (loss of ammonia)

Start (Å)
C 1.485 -0.948 1.494
C 0.642 -1.350 0.288
C -0.808 -1.603 0.686
N -1.459 -0.333 0.978
C -1.585 0.476 -0.225
C -0.206 0.908 -0.719
C 0.398 1.935 0.228
N -0.410 1.587 -2.004
C 0.671 -0.349 -0.876
H 2.477 -0.614 1.189
H 1.012 -0.152 2.062
H 1.611 -1.801 2.162
H 1.046 -2.291 -0.096
H -0.849 -2.233 1.575
H -1.317 -2.140 -0.132
H -2.369 -0.489 1.386
H -2.081 -0.075 -1.042
H -2.180 1.363 -0.013
H 1.443 2.127 -0.022
H -0.154 2.870 0.136
H 0.344 1.600 1.258
H 0.458 2.009 -2.310
H -0.669 0.913 -2.716
H 1.699 -0.048 -1.095
H 0.301 -0.873 -1.764

Saddle point (Å), 74.0 kcal/mol above the start
C 1.544 -0.900 1.499
C 0.768 -1.335 0.262
C -0.668 -1.722 0.608
N -1.418 -0.536 0.992
C -1.559 0.380 -0.122
C -0.176 0.896 -0.512
C 0.328 2.004 0.362
N -0.406 1.724 -1.834
C 0.741 -0.278 -0.851
H 2.556 -0.595 1.234
H 1.054 -0.062 1.988
H 1.614 -1.728 2.205
H 1.254 -2.223 -0.152
H -0.674 -2.424 1.442
H -1.120 -2.227 -0.262
H -2.325 -0.787 1.357
H -2.024 -0.111 -0.998
H -2.183 1.223 0.175
H 1.407 1.972 0.519
H -0.269 2.623 -1.177
H -0.193 2.064 1.315
H 0.387 1.642 -2.466
H -1.275 1.561 -2.346
H 1.750 0.096 -1.043
H 0.389 -0.770 -1.766

Product (Å), +13.3 kcal/mol from the start
C 1.548 -1.248 1.754
C 0.808 -1.409 0.433
C -0.655 -1.795 0.647
N -1.365 -0.709 1.315
C -1.418 0.484 0.468
C -0.016 0.943 0.182
C 0.393 2.189 0.423
N -0.770 1.457 -3.115
C 0.862 -0.124 -0.406
H 2.592 -0.983 1.580
H 1.090 -0.468 2.359
H 1.524 -2.176 2.326
H 1.279 -2.209 -0.142
H -0.716 -2.684 1.276
H -1.102 -2.038 -0.330
H -2.305 -1.004 1.535
H -1.915 0.279 -0.494
H -1.974 1.263 0.986
H 1.408 2.496 0.206
H -0.494 1.894 -2.244
H -0.273 2.927 0.848
H 0.051 1.441 -3.705
H -1.432 2.079 -3.560
H 1.889 0.234 -0.497
H 0.492 -0.348 -1.412

Changing bonds at start, saddle and product (Å; atoms numbered as listed): C6–N8 1.47, 1.58, 3.42; C7–H20 1.09, 1.76, 2.83; N8–H20 2.51, 1.12, 1.01